Calculated start, saddle point and product (gas phase, no zero-point energy; machine-learned potential, ±0.4 kcal/mol)

CC#CC(C)(C)OC → C=O.CC=C=C(C)C (loss of formaldehyde)

Reactant (Å):
C -1.49 -2.88 -0.98
C -0.81 -1.70 -0.45
C -0.24 -0.73 -0.01
C 0.43 0.46 0.53
C 1.31 0.07 1.71
C -0.61 1.50 0.96
O 1.34 1.01 -0.42
C 0.78 1.35 -1.67
H -1.93 -3.47 -0.17
H -2.29 -2.59 -1.66
H -0.79 -3.52 -1.52
H 0.71 -0.36 2.51
H 2.05 -0.66 1.39
H 1.82 0.95 2.08
H -1.22 1.09 1.77
H -0.10 2.39 1.31
H -1.27 1.76 0.14
H 0.32 0.48 -2.15
H 0.04 2.14 -1.59
H 1.60 1.70 -2.29

Transition state (Å), 47.0 kcal/mol above it:
C -1.23 -2.19 -1.72
C -0.64 -1.15 -0.85
C -0.49 -0.73 0.33
C 0.11 0.30 1.02
C 1.37 0.02 1.79
C -0.76 1.39 1.59
O 0.88 1.29 -0.41
C 0.74 0.89 -1.63
H -1.75 -2.93 -1.12
H -1.93 -1.76 -2.43
H -0.45 -2.70 -2.29
H 1.12 -0.35 2.79
H 1.98 -0.71 1.28
H 1.93 0.95 1.90
H -1.14 1.09 2.57
H -0.18 2.30 1.69
H -1.61 1.58 0.93
H 0.01 -0.23 -1.56
H 0.07 1.47 -2.27
H 1.62 0.47 -2.13

Product (Å), at 7.5 kcal/mol:
C -1.38 -2.41 -1.57
C -0.58 -1.14 -1.45
C -0.31 -0.54 -0.32
C -0.04 0.04 0.82
C 1.21 -0.27 1.61
C -0.93 1.10 1.40
O 1.76 2.71 -0.10
C 1.38 2.00 -1.00
H -1.70 -2.75 -0.59
H -2.27 -2.25 -2.18
H -0.79 -3.19 -2.04
H 0.95 -0.59 2.62
H 1.79 -1.06 1.13
H 1.83 0.62 1.69
H -1.25 0.82 2.41
H -0.39 2.05 1.48
H -1.82 1.25 0.79
H -0.21 -0.70 -2.38
H 0.42 2.16 -1.50
H 1.99 1.16 -1.36

Bond lengths, start to saddle to product (Å; atoms in order): C4–O7 1.43, 1.91, 3.34; C8–H18 1.09, 1.34, 3.43; C2–H18 2.99, 1.33, 1.09


C#CCC(O)CC(=O)CO → C#CCC=O.C=C(O)CO

Reactant (Å):
C -1.25 -0.05 -0.16
O -2.13 0.42 0.84
C 0.17 -0.18 0.37
C 0.77 1.13 0.78
O 0.10 2.13 0.98
C 2.26 1.20 0.96
C -1.81 -1.39 -0.62
C -1.05 -1.96 -1.73
C -0.39 -2.40 -2.63
O 2.67 2.44 1.45
H -1.25 0.64 -1.01
H -1.80 1.28 1.11
H 0.82 -0.66 -0.37
H 0.16 -0.84 1.25
H 2.72 0.98 -0.01
H 2.57 0.40 1.64
H -2.85 -1.23 -0.92
H -1.82 -2.07 0.22
H 0.18 -2.80 -3.44
H 1.88 2.99 1.48

Transition state (Å), 43.4 kcal/mol above it:
C -1.25 0.08 -0.32
O -1.92 0.82 0.46
C 0.42 -0.46 0.74
C 0.77 0.85 1.02
O -0.02 1.62 1.70
C 1.94 1.54 0.36
C -1.80 -1.31 -0.61
C -0.91 -2.16 -1.39
C -0.17 -2.85 -2.04
O 2.18 2.81 0.91
H -0.73 0.53 -1.18
H -1.01 1.36 1.35
H 1.08 -1.06 0.13
H -0.20 -0.97 1.45
H 1.70 1.62 -0.71
H 2.83 0.93 0.45
H -2.73 -1.15 -1.16
H -2.08 -1.78 0.34
H 0.48 -3.47 -2.61
H 1.36 3.10 1.30

Product (Å), at 25.0 kcal/mol:
C -1.80 -0.40 -0.18
O -1.92 -0.07 0.98
C 1.51 -0.31 1.31
C 1.41 0.96 0.93
O 0.26 1.70 0.94
C 2.55 1.79 0.42
C -2.77 -1.33 -0.87
C -2.09 -2.24 -1.77
C -1.47 -2.97 -2.50
O 2.68 3.00 1.15
H -0.97 -0.03 -0.79
H -0.48 1.15 1.23
H 2.47 -0.80 1.28
H 0.65 -0.87 1.65
H 2.39 2.00 -0.64
H 3.48 1.25 0.54
H -3.47 -0.70 -1.43
H -3.35 -1.86 -0.11
H -0.93 -3.62 -3.15
H 1.80 3.38 1.22

Changing bonds at start, saddle and product (Å; atoms numbered as listed): C1–C3 1.52, 2.05, 3.63; O2–H12 0.96, 1.38, 1.90; O5–H12 2.08, 1.08, 0.97